Lowest calculated barriers found (gas phase, no zero-point energy; reactants and products apart; closed-shell steps only; machine-learned potential)

Reactant: CCC=C=O.Cl
Product: CCCC(=O)Cl
Barrier: 0.66 ± 0.02 eV
Reaction energy: -1.29 ± 0.02 eV

Reactant: CCC=C=O.Cl
Product: CC/C=C(/O)Cl
Barrier: 1.56 ± 0.02 eV
Reaction energy: -0.43 ± 0.02 eV

Reactant: CCC=C=O.Cl
Product: CC/C=C(\O)Cl
Barrier: 1.65 ± 0.02 eV
Reaction energy: -0.44 ± 0.02 eV

Reactant: CCC=C=O.Cl
Product: CCC(Cl)C=O
Barrier: 2.26 ± 0.09 eV
Reaction energy: -0.74 ± 0.02 eV

Reactant: C=C1ONCCC1C
Product: CC1CCNCC1=O
Barrier: 1.44 ± 0.09 eV
Reaction energy: -2.05 ± 0.02 eV

Reactant: C=C1ONCCC1C
Product: CC(=O)C(C)CC=N
Barrier: 1.52 ± 0.09 eV
Reaction energy: -1.89 ± 0.02 eV

Reactant: C=C1ONCCC1C
Product: C[C@@H]1CCN2O[C@@]12C
Barrier: 3.16 ± 0.03 eV
Reaction energy: -0.29 ± 0.02 eV

Reactant: CC1(Cl)CO1
Product: CC(=O)CCl
Barrier: 2.02 ± 0.02 eV
Reaction energy: -0.98 ± 0.02 eV

Reactant: CC1(Cl)CO1
Product: C=C1CO1.Cl
Barrier: 2.29 ± 0.02 eV
Reaction energy: 1.25 ± 0.02 eV

Reactant: CC1(Cl)CO1
Product: CC(Cl)C=O
Barrier: 2.46 ± 0.09 eV
Reaction energy: -0.82 ± 0.02 eV

Reactant: CC1(Cl)CO1
Product: C=C(Cl)CO
Barrier: 2.82 ± 0.02 eV
Reaction energy: -0.32 ± 0.02 eV

Reactant: O=C=C(C=O)CC=O
Product: O=CCC1=COC1=O
Barrier: 0.80 ± 0.01 eV
Reaction energy: 0.59 ± 0.01 eV

Reactant: O=C=C(C=O)CC=O
Product: O=CC1=CCOC1=O
Barrier: 1.20 ± 0.01 eV
Reaction energy: -0.79 ± 0.01 eV

Reactant: O=C=C(C=O)CC=O
Product: O=C1OC=C/C1=C\O
Barrier: 1.63 ± 0.01 eV
Reaction energy: -0.64 ± 0.02 eV

Reactant: O=C=C(C=O)CC=O
Product: O=CC1C=COC1=O
Barrier: 1.83 ± 0.02 eV
Reaction energy: -0.55 ± 0.01 eV

Reactant: O=C=C(C=O)CC=O
Product: O=C1OC2CC1=CO2
Barrier: 2.16 ± 0.02 eV
Reaction energy: 2.01 ± 0.02 eV

Reactant: O=C=C(C=O)CC=O
Product: O=C=C1CCOC1=O
Barrier: 3.00 ± 0.02 eV
Reaction energy: -0.73 ± 0.01 eV

Reactant: CO.COC(=O)C(C)=C=O
Product: COC(=O)/C(C)=C(\O)OC
Barrier: -0.05 ± 0.02 eV
Reaction energy: -0.85 ± 0.02 eV

Reactant: CO.COC(=O)C(C)=C=O
Product: COC(=O)C(C)C(=O)OC
Barrier: 1.70 ± 0.02 eV
Reaction energy: -1.51 ± 0.02 eV

Reactant: CO.COC(=O)C(C)=C=O
Product: CC=C=O.COC(=O)OC
Barrier: 2.46 ± 0.02 eV
Reaction energy: 0.00 ± 0.02 eV

Reactant: CSC(C)=C=O.c1ccncc1
Product: CS[C@@]1(C)C(=O)[C@H]2C=C[C@@H]1N=C2
Barrier: 1.56 ± 0.04 eV
Reaction energy: -0.39 ± 0.04 eV

Reactant: CSC(C)=C=O.c1ccncc1
Product: CS[C@@]1(C)C(=O)[C@@H]2C=C[C@H]1N=C2
Barrier: 1.60 ± 0.04 eV
Reaction energy: -0.39 ± 0.04 eV

Reactant: CSC(C)=C=O.c1ccncc1
Product: CS[C@@]1(C)C(=O)[C@@H]2C=C[C@H]1C=N2
Barrier: 1.67 ± 0.04 eV
Reaction energy: -0.38 ± 0.04 eV

Reactant: CSC(C)=C=O.c1ccncc1
Product: C=C(SC)C(=O)C1C=NC=CC1
Barrier: 2.21 ± 0.04 eV
Reaction energy: 0.29 ± 0.04 eV

Reactant: CSC(C)=C=O.c1ccncc1
Product: C=C(SC)C(=O)C1CC=CC=N1
Barrier: 2.62 ± 0.04 eV
Reaction energy: 0.26 ± 0.04 eV

Reactant: CSC(C)=C=O.c1ccncc1
Product: CC(=C=O)SCC1C=CCN=C1
Barrier: 3.12 ± 0.04 eV
Reaction energy: 0.46 ± 0.04 eV

Reactant: O=C=C(CB(O)O)C1CO1
Product: O=C1OCC=C1CB(O)O
Barrier: 1.46 ± 0.03 eV
Reaction energy: -2.36 ± 0.03 eV

Reactant: O=C=C(CB(O)O)C1CO1
Product: O=C/C=C(\C=O)CB(O)O
Barrier: 1.51 ± 0.03 eV
Reaction energy: -1.01 ± 0.03 eV

Reactant: O=C=C(CB(O)O)C1CO1
Product: OB1CC(C2CO2)=C(O)O1
Barrier: 2.19 ± 0.03 eV
Reaction energy: -0.28 ± 0.03 eV

Reactant: O=C=C(CB(O)O)C1CO1
Product: O=C1OB(O)C[C@@H]1[C@@H]1CO1
Barrier: 2.34 ± 0.03 eV
Reaction energy: -1.12 ± 0.03 eV

Reactant: O=C=C(CB(O)O)C1CO1
Product: OB(O)OC1=C(C2CO2)C1
Barrier: 2.55 ± 0.03 eV
Reaction energy: 0.77 ± 0.03 eV

Reactant: O=C=C(CB(O)O)C1CO1
Product: CC(=O)C(=C=O)CB(O)O
Barrier: 2.77 ± 0.09 eV
Reaction energy: -1.56 ± 0.03 eV

Reactant: O=C=C(CB(O)O)C1CO1
Product: O=CCOC#CCB(O)O
Barrier: 3.00 ± 0.03 eV
Reaction energy: 0.90 ± 0.03 eV

Reactant: CCC(=C=O)C1CCC1
Product: CCC1=CCCCC1=O
Barrier: 2.79 ± 0.02 eV
Reaction energy: -1.55 ± 0.02 eV

Reactant: CCC(=C=O)C1CCC1
Product: CC/C=C/C(=C=O)CC
Barrier: 3.14 ± 0.09 eV
Reaction energy: -0.38 ± 0.02 eV

Reactant: CCC(=C=O)C1CCC1
Product: C1=CCC1.CCC#CO
Barrier: 3.20 ± 0.02 eV
Reaction energy: 2.54 ± 0.02 eV

Reactant: CCC(=C=O)C1CCC1
Product: C=CCCC(=C=O)CC
Barrier: 3.35 ± 0.02 eV
Reaction energy: -0.11 ± 0.02 eV

Reactant: CCC(=C=O)C1CCC1
Product: C=C(CC)C(=C=O)CC
Barrier: 3.50 ± 0.09 eV
Reaction energy: -0.42 ± 0.02 eV

Reactant: CCC(=C=O)C1CCC1
Product: C/C=C\C1CCC1.[C-]#[O+]
Barrier: 3.72 ± 0.02 eV
Reaction energy: 0.03 ± 0.02 eV

Reactant: C=NC(=C)C(Br)OC
Product: COC(Br)C1=NCC1
Barrier: 1.65 ± 0.02 eV
Reaction energy: 0.11 ± 0.02 eV

Reactant: C=NC(=C)C(Br)OC
Product: C=N/C(C)=C/Br.C=O
Barrier: 2.43 ± 0.02 eV
Reaction energy: 0.56 ± 0.02 eV

Reactant: C=NC(=C)C(Br)OC
Product: C=N/C(C)=C\Br.C=O
Barrier: 2.48 ± 0.03 eV
Reaction energy: 0.58 ± 0.02 eV

Reactant: CN1CN1N
Product: C/N=C/NN
Barrier: 1.78 ± 0.02 eV
Reaction energy: -1.61 ± 0.02 eV

Reactant: CN1CN1N
Product: CNCN=N
Barrier: 2.43 ± 0.02 eV
Reaction energy: -1.07 ± 0.02 eV

Reactant: C#[N+][O-].CC(=O)CC=C=O
Product: CC1(CC=C=O)OC=NO1
Barrier: 0.68 ± 0.03 eV
Reaction energy: -1.53 ± 0.03 eV

Reactant: C#[N+][O-].CC(=O)CC=C=O
Product: C=NOC(C=C=O)C(C)=O
Barrier: 1.33 ± 0.03 eV
Reaction energy: -0.94 ± 0.03 eV

Reactant: C#[N+][O-].CC(=O)CC=C=O
Product: CC(=O)C(C=C=O)/C=N\O
Barrier: 2.06 ± 0.03 eV
Reaction energy: -1.39 ± 0.03 eV

Reactant: Cl.O=C=CCCl
Product: O=C(Cl)CCCl
Barrier: 0.77 ± 0.02 eV
Reaction energy: -1.25 ± 0.02 eV

Reactant: Cl.O=C=CCCl
Product: ClCCCl.[C-]#[O+]
Barrier: 1.55 ± 0.02 eV
Reaction energy: -0.78 ± 0.02 eV

Reactant: Cl.O=C=CCCl
Product: O/C(Cl)=C/CCl
Barrier: 1.68 ± 0.02 eV
Reaction energy: -0.43 ± 0.02 eV

Reactant: Cl.O=C=CCCl
Product: O/C(Cl)=C\CCl
Barrier: 1.74 ± 0.02 eV
Reaction energy: -0.45 ± 0.02 eV